Calculated reaction energies (gas phase, electronic energies; products apart; from a machine-learned potential, ±0.7 kcal/mol)

CCO/C(C)=C(\S)CC

| product | reaction energy (kcal/mol) | kind |
|---|---|---|
| C=C.CCC(S)C(C)=O | 6 | loss of ethylene |
| C=C=C(S)CC.CCO | 32 | loss of ethanol |
| C.C=C(S)C(=C)OCC | 18 | loss of methane |
| CC=C=C(C)OCC.S | 32 | loss of hydrogen sulfide |

CN[C@@H](/N=N\OC)[Si@@H](C)SC

| product | reaction energy (kcal/mol) | kind |
|---|---|---|
| CN[C@H](SC)[Si@H](C)OC.N#N | -78 | loss of nitrogen |
| C/N=C\[SiH](C)SC.CO.N#N | -49 |  |
| C=O.CN[C@@H](N=N)[Si@@H](C)SC | 0 | loss of formaldehyde |
| C=N.CON/N=C\[SiH](C)SC | 31 |  |